[R]N(CN)C(=O)O (loss of carbon dioxide): calculated barriers against R (electronic energies, gas phase; lowest routes found; from a machine-learned potential, ±0.7 kcal/mol)

R = trifluoromethoxy: NCN(OC(F)(F)F)C(=O)O → NCNOC(F)(F)F.O=C=O

barrier, kcal/mol
NCN(OC(F)(F)F)C(=O)O → NCNOC(F)(F)F.O=C=O: 43
CC(=O)CN(CN)C(=O)O → CC(=O)CNCN.O=C=O: 43
NCNC(=O)O → NCN.O=C=O: 44
NCN(CC(=O)O)C(=O)O → NCNCC(=O)O.O=C=O: 45
C[Si](C)(C)N(CN)C(=O)O → C[Si](C)(C)NCN.O=C=O: 46
CC(=O)N(CN)C(=O)O → CC(=O)NCN.O=C=O: 52